Isomers, calculated energies in eV (electronic energies, gas phase; best shapes found; ±0.012 eV)

C=CC(=O)COC  0.00
COC1=CCOC1  0.06
COCC1=CCO1  1.19